Computed reactions and their energies (gas phase, electronic energies; from a machine-learned potential)

reaction, reaction energy (kcal/mol)
C1=C2NCB2CCN1 -> C=[B-]1CC[NH+]=CC1=N | 6.8 ± 2.1
C1=C2NCB2CCN1 -> B1CCNC=C=NC1 | 15.3 ± 0.6